Calculated relative energies of isomers, kcal/mol (gas phase, electronic energies; best shapes found)

| isomer | energy |
|---|---|
| CC1BOSC1 | 0 |
| BOSCC=C | 30 ± 1 |
| CC(B=[OH+])C[S-] | 52 ± 2 |
| CC1=[BH-]O[SH+]C1 | 53 ± 1 |
| CC1C[BH-]1[O+]=S | 56 ± 2 |

| isomer | energy |
|---|---|
| CC1(C)CCO[SiH2]O1 | 0 |
| C=CC(C)(C)O[SiH2]O | 8 ± 1 |
| C=C(C)CCO[SiH2]O | 9 ± 1 |
| CC(C)=CCO[SiH2]O | 11 ± 1 |
| CCC(C)(C)O[SiH]=O | 11 ± 1 |
| CC(C)(CC=O)O[SiH3] | 43 ± 1 |

| isomer | energy |
|---|---|
| c1ccc(C2CCCO2)cc1 | 0 |
| C=CCC(O)c1ccccc1 | 8 ± 1 |
| C=CCC1C=CC=C/C1=C\O | 38 ± 1 |
| C=C[C@H]1[C@H](O)[C@]12C=CC=CC2 | 50 ± 1 |

| isomer | energy |
|---|---|
| CCN(C(C)=N)C(C)(C)Cl | 0 |
| C=C(N)N(CC)C(C)(C)Cl | 5 ± 1 |
| C=C([NH-])[NH+](CC)C(C)(C)Cl | 45 ± 1 |

| isomer | energy |
|---|---|
| C/C=C1/CC(C)N(C)/C1=C/O | 0 |
| CC=C=C(C=O)N(C)C(C)C | 20 ± 1 |
| CC#C/C(=C\O)N(C)C(C)C | 24 ± 1 |

| isomer | energy |
|---|---|
| CC(=O)/N=C\[BH2-][OH2+] | 0 |
| BCN(O)C(C)=O | 44 ± 1 |
| BCN(O)C(=C)O | 68 ± 1 |